[1,4] hydrogen shift: 6 computed examples (electronic energies, gas phase; closed-shell steps only; from a machine-learned potential, ±0.7 kcal/mol)

reaction energy in kcal/mol
C=CSC(C=C)P(C)C>>C=C[C-](/[S+]=C\C)P(C)C  23.4
C=CSC(C=C)S(C)(=O)=O>>C=CC(/[S+]=C\C)=S(C)(=O)[O-]  25.8
CN(C)C#CCC1CN1>>C=[N+](C)/[C-]=C/CC1CN1  27.9
C=C(C(C)=O)N(O)CC>>CC/[N+]([O-])=C(/C)C(C)=O  -8.4
[N-]=[N+]=N[C@H]1CCC[C@H](F)C1>>N=N/N=C1/CCCC(F)C1  10.4
CN(C)[C@]1(O)C=CP[C@H]1O>>C[NH+](C)[C@]1(O)C=C[P-][C@H]1O  22.7